Calculated relative energies of isomers, kJ/mol (gas phase, no zero-point energy; best shapes found; ±2 kJ/mol)

isomer,energy
CC/C=C(/C)O[SiH2]C,0
C=C[C@H](C)[Si@@H](C)OC,6
C=CC(C)(C)[SiH2]OC,54
COC1(C)CCC[SiH2]1,129
C=CC(C)(OC)[SiH2]C,182

isomer,energy
CC#C/C(=C\C)C(=O)CC,0
CC#CC1=C(CC)OC1C,96
CC#C[C@]12C[C@H]1O[C@@H]2CC,167